Isomers by computed energy, kJ/mol (gas phase, no zero-point energy; best shapes found; ±2 kJ/mol)

| isomer | energy |
|---|---|
| C=CC(=O)F | 0 |
| C#CC(O)F | 164 |
| C=C=C(O)F | 179 |
| OC#CCF | 216 |

| isomer | energy |
|---|---|
| BOC/C=C\CC | 0 |
| [BH3-][O+]1C=CCC1C | 135 |
| [BH3-]/[O+]=C/C=C\CC | 138 |
| [BH3-][O+](C)/C=C\C=C | 231 |

| isomer | energy |
|---|---|
| CCC(=O)CC1(N)CN1 | 0 |
| CC[C@@H]1C[C@]2(N)CN2O1 | 146 |
| CC[C@@]12C[C@]1(N)CNO2 | 153 |

| isomer | energy |
|---|---|
| CCCO[C@@H]1C(=O)[C@H]1O | 0 |
| CCCO/C=C(\O)[C]O | 30 |
| CCCOC1C(O)=C1O | 44 |

| isomer | energy |
|---|---|
| CN1CSN1C | 0 |
| C/N=[N+](/C)C[S-] | 11 |
| C/N=[N+](\C)C[S-] | 24 |
| C=[N+](C)N(C)[S-] | 34 |

| isomer | energy |
|---|---|
| C=NC(O)/C(O)=N/C | 0 |
| CN1CNC(O)=C1O | 43 |
| CN(CN)C(O)=C=O | 94 |
| C[NH+]1CNC(O)=C1[O-] | 96 |

| isomer | energy |
|---|---|
| CC(NC=O)[SiH2]P | 0 |
| C[C@@H]1N[C@H](O)P[SiH2]1 | 43 |
| CC(N)[SiH2]PC=O | 65 |

| isomer | energy |
|---|---|
| C=C(CN)C(=N)/C=C/O | 0 |
| N/C=C1/CN/C1=C/CO | 46 |
| NCC1=C(/C=C/O)NC1 | 69 |
| NCC1=C(/[C-]=C/O)[NH2+]C1 | 304 |

| isomer | energy |
|---|---|
| C=NCC1CSCCS1 | 0 |
| C=CSC1CSN(C)C1 | 75 |
| C=CSC(CS)CN=C | 87 |
| C=NCC1CS[S+]1[CH-]C | 188 |

| isomer | energy |
|---|---|
| C/C=N\C(CCS)=N\N | 0 |
| CC/N=C1/CCSN1N | 18 |
| CCNC1=CCSN1N | 27 |